Isomers by computed energy, kcal/mol (electronic energies, gas phase; best shapes found; ±0.7 kcal/mol)

C#CCNC(=O)C[SiH3]  0.0
C=C1CN1C(=O)C[SiH3]  11.0
C=C=COC(=N)C[SiH3]  17.4
C#CCN/C(O)=C/[SiH3]  19.2

CC#CC1NC(=O)NC1=O  0.0
CC#CCNC(=O)N=C=O  13.4
C/C=C1\C2C(=O)NC(=O)N12  15.0
CC#CC1NC(=O)N=C1O  15.7
CC#CC1N=C(O)NC1=O  16.5
CC#CC1NC(O)=NC1=O  17.5
CC#CC(N)C(=O)N=C=O  25.1